[1,2] hydrogen shift: 12 computed examples (gas phase, electronic energies; closed-shell steps only; ±0.5 kcal/mol)

reaction energy, barrier in kcal/mol
C=C(C)C=C=CO → C=C(C)/C=C\[C]O: 35, 63
OCCB1N=CC2=C(O)C12 → OCC[BH-]1N=CC2=C1C2=[OH+]: 17, 26
O/C=C1\CC=CO1 → O/C=C1\CC[C]O1: 41, 66
CC1=[O+]COC1 → CC1C=[O+]CO1: 11, 29
C=NC12[BH2-][NH+]1N=CO2 → C=NC12[BH2-][NH+]1N[C]O2: 34, 76
CN1N=C(O)C1CN → C[N+]1=NC(O)[C-]1CN: 33, 58
CC1=[O+]COC1 → C[C-]1C[OH+]C=[O+]1: 72, 88
CCC1(C)C=NOC1 → CCC1(C)[C]NOC1: 34, 72
CC(F)C1=NCSC1 → CC(F)[C-]1CSC=[NH+]1: 36, 72
CC(C)(C)/C=N/S → CC(C)(C)/C=[NH+]/[S-]: 6, 49
C/C=C1\C[C@H](C)CO[C@H]1C → C/C=C1\C[C@H](C)[CH-][OH+][C@H]1C: 83, 97
C=NCC1OCCO1 → C=[NH+][CH-]C1OCCO1: 29, 72